Calculated reactions, lowest barriers found (gas phase, no zero-point energy; products apart; closed-shell steps only; machine-learned potential, ±0.6 kcal/mol)

product, barrier, reaction energy (kcal/mol)

Start: C=C(Cl)C(C)(F)CCO
C/C(F)=C(\C)Cl.C=CO	57.4	22.5
C[C@@]1(F)CCO[C@@]1(C)Cl	58.8	-18.1
C=C(Cl)C(=C)CCO.F	62.1	15.7
C=C(Cl)/C(C)=C/CO.F	64.7	15.7
C=C(Cl)/C(C)=C\CO.F	65.6	15.8
C[C@@]1(F)CCOC[C@H]1Cl	69.4	-13.5
C=CC(C)(F)C(=C)Cl.O	71.9	14.5
C#CC(C)(F)CCO.Cl	75.3	34.1
C=C(Cl)C(C)(C)F.C=O	94.7	18.4